Computed reactions, easiest found (electronic energies, gas phase; relative to separate molecules; machine-learned potential)

reaction, barrier, reaction energy (kcal/mol)
C=C(O)C1CS1.C=C1CC(=C)C1>>C=C1C=C(C[C@](C)(O)[C@@H]2CS2)C1,34.7 ± 0.9,-26.8 ± 0.8
C=C(O)C1CS1.C=C1CC(=C)C1>>C=C1CC2(CC[C@]2(O)[C@@H]2CS2)C1,53.2 ± 2.2,-20.8 ± 0.8